Substituent effects on [R]CC(N)O (loss of water), calculated (electronic energies, gas phase; products apart; closed-shell steps only; lowest routes found; ±0.5 kcal/mol)

R = isopropyl: CC(C)CC(N)O → CC(C)CC=N.O

| R | barrier (kcal/mol) | reaction energy (kcal/mol) |
|---|---|---|
| silyl | 49 | +12 |
| 2-oxopropyl | 49 | +12 |
| tert-butyl | 51 | +12 |
| trimethylsilyl | 51 | +11 |
| carboxymethyl | 52 | +12 |
| carbamoyl | 53 | +16 |
| ethyl | 53 | +13 |
| isopropyl | 54 | +13 |
| cyclobutyl | 54 | +13 |
| methyl | 54 | +13 |
| aminomethyl | 54 | +15 |
| isopropenyl | 55 | +14 |
| 4-chlorophenyl | 55 | +14 |
| allyl | 55 | +13 |
| H | 55 | +13 |
| cyclopropyl | 55 | +13 |
| propargyl | 55 | +13 |
| dimethylphosphino | 55 | +13 |
| hydroxy | 55 | +13 |
| 4-pyridyl | 55 | +15 |
| amino | 56 | +15 |
| methoxycarbonyl | 56 | +14 |
| 4-fluorophenyl | 56 | +14 |
| hydroxymethyl | 56 | +13 |
| chloromethyl | 56 | +13 |
| benzyl | 56 | +13 |
| cyanomethyl | 56 | +13 |
| difluoromethyl | 56 | +14 |
| oxiranyl | 57 | +15 |
| propynyl | 57 | +15 |
| methoxy | 57 | +16 |
| acetoxy | 57 | +16 |
| ethynyl | 57 | +15 |
| methoxymethyl | 57 | +15 |
| acetyl | 57 | +17 |
| fluoromethyl | 57 | +14 |
| bromo | 57 | +15 |
| 4-aminophenyl | 58 | +15 |
| 2-furyl | 58 | +15 |
| dimethylamino | 58 | +16 |
| 4-methylphenyl | 58 | +15 |
| vinyl | 58 | +15 |
| nitro | 58 | +16 |
| trifluoromethyl | 58 | +14 |
| 2-thienyl | 58 | +15 |
| 4-methoxyphenyl | 59 | +15 |
| formyl | 59 | +16 |
| methylsulfonyl | 59 | +15 |
| 2-hydroxyethyl | 59 | +11 |
| carboxy | 59 | +14 |
| chloro | 59 | +16 |
| trifluoromethoxy | 59 | +16 |
| methylthio | 59 | +14 |
| methylsulfinyl | 59 | +16 |
| phenoxy | 60 | +16 |
| cyano | 60 | +16 |
| fluoro | 61 | +16 |
| acetamido | 61 | +15 |
| dihydroxyboryl | 61 | +12 |